Computed barriers and reaction energies (gas phase, electronic energies; reactants and products apart; closed-shell steps only; ±3 kJ/mol)

reactant: C[CH2:1][C@@:2]1([F:3])C[C@H](CN)C1
product: C[CH:1]=[C:2]1CC(CN)C1.[FH:3]
bonds: broken C1-H4, C2-F3; formed F3-H4
barrier: 254 kJ/mol
reaction energy: 79 kJ/mol

reactant: CC[C@@:1]1([F:2])C[C@H](CN)[CH2:3]1
product: CC[C:1]1=[CH:3]C(CN)C1.[FH:2]
bonds: broken C1-F2, C3-H4; formed F2-H4
barrier: 255 kJ/mol
reaction energy: 87 kJ/mol

reactant: CC[C@@]1(F)C[C@H:1]([CH2:2][NH2:3])C1
product: CCC1(F)C[C:1](=[CH2:2])C1.[NH3:3]
bonds: broken C1-H4, C2-N3; formed N3-H4
barrier: 319 kJ/mol
reaction energy: 65 kJ/mol

reactant: COOC(C)[OH:1].PC[CH:3]=[O:2]
product: COO[C@H](C)[O:1][C@@H:3](CP)[OH:2]
bonds: broken O1-H4; formed O1-C3, H4-O2
barrier: 156 kJ/mol
reaction energy: -47 kJ/mol

reactant: CO[C@:1]1([CH2:2][PH2:3])[C@@H](C)[C@H:4]1[OH:5]
product: CO[C:1](C(C)[CH:4]=[O:5])=[CH2:2].[PH3:3]
bonds: broken C1-C4, C2-P3, O5-H6; formed P3-H6
barrier: 237 kJ/mol
reaction energy: 9 kJ/mol

reactant: C[C@H]1[C@@H](O)[C@@:2]1([O:1]C)[CH2:3]P
product: C[C@H]1[C@@H](O)/[C:2]1=[CH:3]/P.C[OH:1]
bonds: broken O1-C2, C3-H4; formed O1-H4
barrier: 306 kJ/mol
reaction energy: 120 kJ/mol

reactant: C[C@H]1[C@@H](O)[C@@:2]1([O:1]C)[CH2:3]P
product: C[C@H]1[C@@H](O)/[C:2]1=[CH:3]\P.C[OH:1]
bonds: broken O1-C2, C3-H4; formed O1-H4
barrier: 307 kJ/mol
reaction energy: 121 kJ/mol